Calculated relative energies of isomers, eV (gas phase, electronic energies; best shapes found; from a machine-learned potential)

CC(=N)C(Cl)CF < NC/C=C(/Cl)CF < FC[C@@H](Cl)[C@H]1CN1 < [CH2-]/[NH+]=C/C(Cl)CF
0.00, 0.54 ± 0.02, 0.86 ± 0.02, 1.68 ± 0.02

CC1=C(O)C(=S)CN1 < CC1=NCC(S)C1=O < CC(=N)C(=O)C(C)=S < C=C(S)C(=O)C(C)=N < C=C(N)C(=O)C(=C)S < CC(=N)/C(O)=C1\CS1 < CC(=N)C1(O)CC1=S
0.00, 0.05 ± 0.03, 0.69 ± 0.03, 0.72 ± 0.03, 0.80 ± 0.03, 1.26 ± 0.03, 1.86 ± 0.03

CCC1(C)CCC1=O < CCC(C)CC=C=O < C=C/C(O)=C(/C)CC < CCC1(C)CC=C1O
0.00, 0.20 ± 0.01, 0.35 ± 0.01, 0.63 ± 0.01

CC(=C=O)N1CCO/C1=C\O < CC#COC(O)C(=O)/N=C\C < CC#COC(O)C1=NCCO1
0.00, 0.35 ± 0.03, 0.38 ± 0.03

N=C1NC(=O)CC1(N)B(O)O < N#CC(N)(CC(N)=O)B(O)O < N#C[C@@]1(N)C[C@](N)(O)OB1O < N#CC(N)(/C=C(\N)O)B(O)O < N#C[C@@]1(B(O)O)C[C@@](N)(O)N1
0.00, 0.23 ± 0.03, 0.90 ± 0.03, 1.34 ± 0.03, 1.51 ± 0.03

C[C@H](Cl)[C@@]1(C)C=CNCP1 < C=C1P(CN)[C@@]1(C)[C@H](C)Cl < C#C[C@@](C)(PCN)[C@H](C)Cl
0.00, 0.99 ± 0.03, 1.43 ± 0.03

N=C1OB(O)CC1(N)S < N#CC(N)(S)CB(O)O < N#CC([NH3+])([S-])CB(O)O
0.00, 0.16 ± 0.03, 0.82 ± 0.03

CCC1=NC=NCO1 < CC1C=NCOC1=N < C=N[C@@H]1NC(=O)[C@@H]1C < C/C=C1/NC=NCO1 < CC=C=N/C=N\CO
0.00, 0.15 ± 0.02, 0.26 ± 0.02, 0.35 ± 0.02, 1.53 ± 0.02

CSC1(F)CCOCC1 < CCC(F)(CC=O)SC < C=CC(F)(CCO)SC
0.00, 0.10 ± 0.03, 0.69 ± 0.03

CC1=NCCC1F < CC1(F)C=CCN1 < C=C(F)C1CCN1 < C[C@@]1(F)[C@@H]2CCN21
0.00, 0.10 ± 0.02, 1.37 ± 0.02, 1.65 ± 0.02